Computed reactions and their energies (gas phase, no zero-point energy; reactants and products apart; closed-shell steps only; machine-learned potential)

From C=NCCC(C)(C)S

| product | reaction energy (kcal/mol) | kind |
|---|---|---|
| CC1(C)CCNCS1 | -18 ± 1 |  |
| CN1CCC(C)(C)S1 | -4 ± 1 |  |
| C=NCCC(=C)C.S | +21 ± 1 | loss of hydrogen sulfide |
| C=CC(C)(C)S.C=N | +21 ± 1 |  |
| C=NCC.CC(C)=S | +18 ± 1 |  |
| C.C=NCCC(C)=S | +15 ± 1 | loss of methane |

From CCCCC1(N=S)CC1

| product | reaction energy (kcal/mol) | kind |
|---|---|---|
| CCCCC1=NSCC1 | -44 ± 2 | [1,3] shift of a group |
| CC1CCC2(CC2)[NH+]1[S-] | -11 ± 2 |  |

From C=C(C)/C(=C/NC)C(C)=N

| product | reaction energy (kcal/mol) | kind |
|---|---|---|
| C=C(C)C(/C=N/C)=C(\C)N | -2 ± 1 | [1,5] hydrogen shift |

From C=CON1CCCC1(C)C#N

| product | reaction energy (kcal/mol) | kind |
|---|---|---|
| CC1(C#N)CCC=N1.CC=O | -31 ± 1 | loss of acetaldehyde |
| C=CO[C@@H]1CC[C@@](C)(C#N)N1 | -35 ± 1 |  |

From CC=C=CC(C)N(C)C

| product | reaction energy (kcal/mol) | kind |
|---|---|---|
| CC=C=[C-]C(C)[NH+](C)C | +51 ± 1 | [1,3] hydrogen shift |
| C/C=C/[C@@H]1C[C@@H]1N(C)C | -7 ± 1 |  |
| C=CC=C=CC.CNC | +18 ± 1 | loss of dimethylamine |
| C.C=NC(C)C=C=CC | +9 ± 1 | loss of methane |

From FC#C/N=C(\Br)OP12=NC1C2

| product | reaction energy (kcal/mol) | kind |
|---|---|---|
| C=C/N=P/O/C(Br)=N/C#CF | +2 ± 1 |  |

From C=C1OC1(S)CCC

| product | reaction energy (kcal/mol) | kind |
|---|---|---|
| CCCC1(S)CC1=O | -6 ± 1 | [1,3] shift of a group |
| C=C(O)C(=S)CCC | -30 ± 1 |  |
| C=C(S)C(=O)CCC | -33 ± 1 |  |

From SC1CCN1CCl

| product | reaction energy (kcal/mol) | kind |
|---|---|---|
| [S-]C1CC[NH+]1CCl | +24 ± 1 | [1,3] hydrogen shift |
| S=CCCNCCl | -4 ± 1 |  |
| C=NCCC(S)Cl | -3 ± 1 |  |
| C=NC(S)CCCl | -2 ± 1 |  |
| C=C.S/C=N\CCl | +20 ± 1 | retro-[2+2] cycloaddition |
| CCN(C=S)CCl | -15 ± 1 |  |
| SC1CCCN1Cl | +5 ± 1 |  |

From CNC#CC=N.ONC1(F)CS1

| product | reaction energy (kcal/mol) | kind |
|---|---|---|
| CN/C(=C\C=N)ONC1(F)CS1 | -46 ± 1 | addition |

From CCC(F)(F)CC

| product | reaction energy (kcal/mol) | kind |
|---|---|---|
| C/C=C(\F)CC.F | +22 ± 1 | loss of hydrogen fluoride |
| C/C=C(/F)CC.F | +24 ± 1 | loss of hydrogen fluoride |
| CCC1(F)CC1.F | +33 ± 1 | loss of hydrogen fluoride |
| C=CC(F)(F)CC.[H][H] | +40 ± 1 | loss of hydrogen |

From CCN1OC1(C)SC

| product | reaction energy (kcal/mol) | kind |
|---|---|---|
| C/C=N/C(C)(O)SC | -45 ± 1 |  |
| C=NC.CSC(C)=O | -32 ± 1 |  |
| C/C=N\C(C)(O)SC | -40 ± 1 |  |
| C=C(SC)N(O)CC | -2 ± 1 |  |

From C[C@@H]1CCC=C[C@]1(C)Cl

| product | reaction energy (kcal/mol) | kind |
|---|---|---|
| CC1=CC=CCC1C.Cl | +17 ± 1 | loss of hydrogen chloride |
| C=C[C@@H](C)[C@@](C)(Cl)C=C | +26 ± 1 |  |